Isomers by computed energy, kcal/mol (gas phase, no zero-point energy; best shapes found; ±0.7 kcal/mol)

CCC1=CC[C@H](F)[C@@]1(C)NC  0
CC[C@]12CC[C@H](F)[C@@]1(C)N2C  8
CCC(=C/CCF)/C(C)=N/C  13
CC[C@@H]1[C@@H]2C[C@H](F)[C@@]1(C)N2C  16

BOC(C)O  0
[BH3-]OC(C)=[OH+]  17
[BH3-][OH+]C(=C)O  52

C[C@H](C=O)[C@@](C)(F)Cl  0
C=C(CO)C(C)(F)Cl  13
C[C@](F)(Cl)[C@@]1(C)CO1  19
C[C@]1([C@@H](F)CCl)CO1  24

CC1=C(/C(S)=C(\C)N)CSP1  0
C=C(N)/C(S)=C1/CSPC1C  7
C/C(N)=C1/S[C@]12CSP[C@@H]2C  9